Loss of formaldehyde, calculated reaction energy (electronic energies, gas phase; products apart; closed-shell steps only; machine-learned potential, ±0.7 kcal/mol)

reaction energy in kcal/mol
C=C[C@H]1C=N[C@@H](CO)CC1>>C=CC1CCC=NC1.C=O  22.4
CC[C@H](Cl)[C@](C)(/C=C/N)CO>>C=O.CC[C@H](Cl)[C@H](C)/C=C/N  19.6
C#CN(OC)C1CN1O>>C=C=NC1CN1O.C=O  -38.9
CSC(=S)C(C)(C=O)CO>>C=O.CS/C(S)=C(\C)C=O  25.4
C/C(=C/CC=O)CS>>C=C/C(C)=C\S.C=O  26.4
COC(=O)/C(C)=C(\N)OC>>C=O.COC(=O)/C(C)=C\N  14.8